Easiest reactions found, calculated (gas phase, electronic energies; products apart; closed-shell steps only; ±0.6 kcal/mol)

From CS/C=N/CC(F)F
  CS/C=N/C=C\F.F   barrier 69.7 kcal/mol; energy change 21.4 kcal/mol  (loss of hydrogen fluoride)
  CS/C=N/C=C/F.F   barrier 72.2 kcal/mol; energy change 19.2 kcal/mol  (loss of hydrogen fluoride)
  CS/C=N/C(F)CF   barrier 94.0 kcal/mol; energy change 5.0 kcal/mol